Calculated barriers (gas phase, electronic energies; relative to separate molecules; machine-learned potential)

CC(c1scc[cH:2]1)=[C:1]=O.[SH2:3]>>C/C(=C1\SC=C[CH2:2]1)[C:1](=O)[SH:3]
broken S3–H4; formed C1–S3, C2–H4
barrier 28 ± 1 kcal/mol

CC(c1cccs1)=[C:1]=[O:2].[SH2:3]>>C/C(c1cccs1)=[C:1](/[OH:2])[SH:3]
broken S3–H4; formed C1–S3, O2–H4
barrier 33 ± 1 kcal/mol

C[C:1](c1cccs1)=[C:2]=O.[SH2:3]>>C[CH:1](c1cccs1)[C:2](=O)[SH:3]
broken S3–H4; formed C1–H4, C2–S3
barrier 35 ± 1 kcal/mol

CC(=C=O)[c:1]1cc[cH:2]s1.[SH2:3]>>CC(=C=O)[C:1]1([SH:3])C=C[CH2:2]S1
broken S3–H4; formed C1–S3, C2–H4
barrier 39 ± 1 kcal/mol

CC(c1scc[cH:2]1)=[C:1]=O.[SH2:3]>>C/C(=C1/SC=C[CH2:2]1)[C:1](=O)[SH:3]
broken S3–H4; formed C1–S3, C2–H4
barrier 45 ± 1 kcal/mol

CC(=C=O)[c:1]1cc[cH:2]s1.[SH2:3]>>CC(=C=O)[C@H:1]1C=C[C@H:2]([SH:3])S1
broken S3–H4; formed C1–H4, C2–S3
barrier 49 ± 1 kcal/mol

---

CC(=C=O)[C:1](C)=[O:2].[SH2:3]>>CC(=C=O)[C:1](C)([OH:2])[SH:3]
broken S3–H4; formed C1–S3, O2–H4
barrier 36 ± 1 kcal/mol

CC(=O)[C:1](C)=[C:2]=O.[SH2:3]>>CC(=O)[CH:1](C)[C:2](=O)[SH:3]
broken S3–H4; formed C1–H4, C2–S3
barrier 40 ± 1 kcal/mol

CC(C(C)=[O:2])=[C:1]=O.[SH2:3]>>C/C(=C(/C)[OH:2])[C:1](=O)[SH:3]
broken S3–H4; formed C1–S3, O2–H4
barrier 43 ± 1 kcal/mol

CC(=O)[C:1](C)=C=[O:2].[SH2:3]>>CC(=O)[C:1](C)([C][OH:2])[SH:3]
broken S3–H4; formed C1–S3, O2–H4
barrier 53 ± 1 kcal/mol

---

O=[C:2]=[CH:1]Cc1ccccc1.[SH2:3]>>O=[C:2]([CH2:1]Cc1ccccc1)[SH:3]
broken S3–H4; formed C1–H4, C2–S3
barrier 33 ± 1 kcal/mol

O=[C:2]=[CH:1]Cc1ccccc1.[SH2:3]>>O=[CH:2][CH:1](Cc1ccccc1)[SH:3]
broken S3–H4; formed C1–S3, C2–H4
barrier 47 ± 2 kcal/mol

O=C=CC[c:1]1cc[cH:2]cc1.[SH2:3]>>O=C=CC[C@@H:1]1C=C[C@@H:2]([SH:3])C=C1
broken S3–H4; formed C1–H4, C2–S3
barrier 53 ± 1 kcal/mol

O=C=CC[c:1]1cccc[cH:2]1.[SH2:3]>>O=C=CC[C:1]1([SH:3])C=CC=C[CH2:2]1
broken S3–H4; formed C1–S3, C2–H4
barrier 56 ± 1 kcal/mol

O=C=CCc1cc[cH:2][cH:1]c1.[SH2:3]>>O=C=CCC1=C[CH2:1][CH:2]([SH:3])C=C1
broken S3–H4; formed C1–H4, C2–S3
barrier 59 ± 1 kcal/mol

---

C[C:1](Cl)=[C:2]=O.[SH2:3]>>C[CH:1](Cl)[C:2](=O)[SH:3]
broken S3–H4; formed C1–H4, C2–S3
barrier 31 ± 1 kcal/mol

CC(Cl)=[C:1]=[O:2].[SH2:3]>>C/C(Cl)=[C:1](/[OH:2])[SH:3]
broken S3–H4; formed C1–S3, O2–H4
barrier 32 ± 1 kcal/mol

C[C:1](=C=O)[Cl:2].[SH2:3]>>C[C:1](=C=O)[SH:3].[ClH:2]
broken C1–Cl2, S3–H4; formed C1–S3, Cl2–H4
barrier 67 ± 2 kcal/mol

---

CC(=O)CC[CH:1]=[C:2]=O.[SH2:3]>>CC(=O)CC[CH2:1][C:2](=O)[SH:3]
broken S3–H4; formed C1–H4, C2–S3
barrier 35 ± 1 kcal/mol

CC(=O)CCC=[C:1]=[O:2].[SH2:3]>>CC(=O)CC/C=[C:1](\[OH:2])[SH:3]
broken S3–H4; formed C1–S3, O2–H4
barrier 38 ± 1 kcal/mol

CC(=O)CCC=[C:1]=[O:2].[SH2:3]>>CC(=O)CC/C=[C:1](/[OH:2])[SH:3]
broken S3–H4; formed C1–S3, O2–H4
barrier 39 ± 1 kcal/mol

---

C[C:1]([SiH3])=[C:2]=O.[SH2:3]>>C[CH:1]([SiH3])[C:2](=O)[SH:3]
broken S3–H4; formed C1–H4, C2–S3
barrier 36 ± 1 kcal/mol

CC([SiH3])=[C:1]=[O:2].[SH2:3]>>C/C([SiH3])=[C:1](/[OH:2])[SH:3]
broken S3–H4; formed C1–S3, O2–H4
barrier 41 ± 1 kcal/mol

C[C:1]([SiH3])=C=[O:2].[SH2:3]>>C[C:1]([SiH3])([C][OH:2])[SH:3]
broken S3–H4; formed C1–S3, O2–H4
barrier 49 ± 1 kcal/mol

---

C[C:1](CC(=O)O)=[C:2]=O.[SH2:3]>>C[CH:1](CC(=O)O)[C:2](=O)[SH:3]
broken S3–H4; formed C1–H4, C2–S3
barrier 32 ± 1 kcal/mol

C[C:1](CC(=O)O)=[C:2]=O.[SH2:3]>>C[CH:1](CC(=O)O)[SH:3].[O+]#[C-:2]
broken C1–C2, S3–H4; formed C1–S3, C1–H4
barrier 44 ± 1 kcal/mol

---

CC(C(C)=[CH2:2])=[C:1]=O.O[BH2:3]>>C/C(=C(\C)[CH2:2][BH:3]O)[CH:1]=O
broken B3–H4; formed C1–H4, C2–B3
barrier 16 ± 1 kcal/mol

C=C(C)[C:1](C)=[C:2]=O.O[BH2:3]>>C=C(C)[C:1](C)([CH:2]=O)[BH:3]O
broken B3–H4; formed C1–B3, C2–H4
barrier 17 ± 1 kcal/mol

CC(C(C)=[CH2:2])=[C:1]=O.O[BH2:3]>>CC(=C(C)[CH3:2])[C:1](=O)[BH:3]O
broken B3–H4; formed C1–B3, C2–H4
barrier 32 ± 1 kcal/mol

B[OH:3].CC(=C=O)[C:1](C)=[CH2:2]>>B[O:3][C:1](C)(C(C)=C=O)[CH3:2]
broken O3–H4; formed C1–O3, C2–H4
barrier 41 ± 1 kcal/mol